N#CCC1=CC1 with 13 partners: lowest computed barriers found (gas phase, electronic energies; reactants and products apart; machine-learned potential, ±0.8 kcal/mol)

- ozone → N#CC[C@]12C[C@H]1OOO2 (barrier 0 kcal/mol, reaction energy -76 kcal/mol)
- cyclopentadiene → N#CC[C@]12C[C@H]1[C@H]1C=C[C@@H]2C1 (barrier 8 kcal/mol, reaction energy -48 kcal/mol)
- 1-methoxybutadiene → CO[C@H]1C=CC[C@@]2(CC#N)C[C@@H]12 (barrier 13 kcal/mol, reaction energy -68 kcal/mol)
- imidazole → N#CC[C@]12C[C@H]1[C@H]1N=C[C@@H]2N1 (barrier 15 kcal/mol, reaction energy -25 kcal/mol)
- acetic acid → CC(=O)OC1(CC#N)CC1 (barrier 23 kcal/mol, reaction energy -40 kcal/mol)
- phenol → N#CCC1(C2C=CC=CC2=O)CC1 (barrier 24 kcal/mol, reaction energy -32 kcal/mol)
- N,N-dimethylvinylamine → CC(N=C=CC1=CC1)N(C)C (barrier 25 kcal/mol, reaction energy +1 kcal/mol)
- 1,3-butadiene → C=C[C@H](C)[C@H]1C/C1=C\C#N (barrier 31 kcal/mol, reaction energy -40 kcal/mol)
- silane → C=C1CC1.[C-]#[N+][SiH3] (barrier 32 kcal/mol, reaction energy -20 kcal/mol)
- furan → C1=C[C@H]2O[C@@H]1N=C2CC1=CC1 (barrier 34 kcal/mol, reaction energy +14 kcal/mol)
- pyrrole → C1=C[C@H]2N[C@@H]1N=C2CC1=CC1 (barrier 38 kcal/mol, reaction energy +22 kcal/mol)
- hydrogen fluoride → N#CCC1(F)CC1 (barrier 42 kcal/mol, reaction energy -38 kcal/mol)
- dimethylamine → CN(C)C(=N)CC1=CC1 (barrier 46 kcal/mol, reaction energy -14 kcal/mol)